Easiest reactions found, calculated (gas phase, no zero-point energy; closed-shell steps only; ±0.8 kcal/mol)

product, barrier, reaction energy (kcal/mol)

Reactions of CO/C(CCC#N)=N/CC(C)(C)C
CO/C(CC=C=N)=N/CC(C)(C)C	94.1	+26.9


Reactions of C[C@H]1CNC=C2N[C@H]21
CC1C=[NH+][C-]=CNC1	34.7	+13.8  (ring opening)